Calculated reactions (gas phase, no zero-point energy; relative to separate molecules; machine-learned potential, ±0.7 kcal/mol)

reaction, barrier (kcal/mol)
CP1CC=CN1.O[SiH]1CC1>>CP1CCC(O[SiH]2CC2)N1,29.4
CP1CC=CN1.O[SiH]1CC1>>CP1C/C=C\CC[SiH](O)N1,30.4
CP1CC=CN1.O[SiH]1CC1>>CP1C[C@H]2CC[Si@H](O)[C@H]2N1,38.0
CP1CC=CN1.O[SiH]1CC1>>CC[Si@H](O)[C@H]1C=CNP1C,49.5
CP1CC=CN1.O[SiH]1CC1>>CP1CC(O[SiH]2CC2)CN1,56.4
C=C(C)c1ccc[nH]1>>C=C(C)C1=NCC=C1,49.5
C=C(C)c1ccc[nH]1>>CC(C)=C1C=CC=N1,50.0
C=C(C)c1ccc[nH]1>>C=C(C)C1C=CC=N1,50.7
C=C(C)c1ccc[nH]1>>CC1=C2NC=CC2C1,63.6